Computed reactions, easiest found (gas phase, electronic energies; products apart; machine-learned potential, ±2 kcal/mol)

**C[C@@H](O)[C@H](Br)N=S**

| product | barrier (kcal/mol) | reaction energy (kcal/mol) |
|---|---|---|
| CC=O.S/N=C/Br | 29 | 2 |
| C=CO.S/N=C/Br | 34 | 11 |
| C[C@H]1OSN[C@H]1Br | 49 | -12 |
| CC(O)/C(Br)=N\S | 51 | -16 |
| C[C@H](Br)[C@@H](O)N=S | 58 | -3 |